Calculated reactions, lowest barriers found (gas phase, no zero-point energy; relative to separate molecules; products apart, ions in contact; closed-shell steps only; machine-learned potential)

reactant: C#CC(Cl)CSC
product: C#CC1C[S+]1C.[Cl-]
barrier: 47.2 ± 0.5 kcal/mol
reaction energy: +37.5 ± 0.5 kcal/mol

reactant: C#CC(Cl)CSC
product: C#CC(CCl)SC
barrier: 48.9 ± 0.5 kcal/mol
reaction energy: -1.2 ± 0.5 kcal/mol

reactant: C#CC(Cl)CSC
product: C#C/C=C\SC.Cl
barrier: 56.8 ± 0.5 kcal/mol
reaction energy: +11.2 ± 0.5 kcal/mol

reactant: C#CC(Cl)CSC
product: CSCC=C=CCl
barrier: 57.4 ± 0.5 kcal/mol
reaction energy: -2.4 ± 0.5 kcal/mol

reactant: C#CC(Cl)CSC
product: CSCC1C=C1Cl
barrier: 65.9 ± 2.1 kcal/mol
reaction energy: +17.8 ± 0.5 kcal/mol

reactant: C#N.CC(=O)CC(C)Cl
product: C/C(=C\C(C)Cl)OC=N
barrier: 41.0 ± 0.6 kcal/mol
reaction energy: +3.5 ± 0.6 kcal/mol

reactant: C#N.CC(=O)CC(C)Cl
product: CC(=O)CC(C)(Cl)C=N
barrier: 92.7 ± 0.7 kcal/mol
reaction energy: -8.4 ± 0.6 kcal/mol

reactant: C#N.CC(=O)CC(C)Cl
product: CC(=O)CC(Cl)CC=N
barrier: 96.5 ± 0.7 kcal/mol
reaction energy: -6.2 ± 0.6 kcal/mol

reactant: COO/C(C)=C/Cl
product: C=O.CC(=O)CCl
barrier: 11.4 ± 0.5 kcal/mol
reaction energy: -56.3 ± 0.5 kcal/mol

reactant: COO/C(C)=C/Cl
product: COC(Cl)C(C)=O
barrier: 12.7 ± 2.1 kcal/mol
reaction energy: -69.8 ± 0.5 kcal/mol

reactant: BC.CP(C)CCCl
product: CBCP(C)CCCl.[H][H]
barrier: 23.6 ± 0.6 kcal/mol
reaction energy: +1.3 ± 0.6 kcal/mol

reactant: BC.CP(C)CCCl
product: BC(CCl)P(C)C.C
barrier: 31.1 ± 0.6 kcal/mol
reaction energy: -2.6 ± 0.6 kcal/mol

reactant: BC.CP(C)CCCl
product: BCP(C)CCCl.C
barrier: 31.6 ± 0.6 kcal/mol
reaction energy: -2.4 ± 0.6 kcal/mol

reactant: BC.CP(C)CCCl
product: CBCl.CCP(C)C
barrier: 42.3 ± 0.6 kcal/mol
reaction energy: -39.2 ± 0.6 kcal/mol

reactant: BC.CP(C)CCCl
product: CBC.CPCCCl
barrier: 45.3 ± 0.6 kcal/mol
reaction energy: -6.1 ± 0.6 kcal/mol

reactant: C=C(C)CC(Cl)c1cccs1
product: C=C(C)/C=C/c1cccs1.Cl
barrier: 47.1 ± 0.8 kcal/mol
reaction energy: +9.6 ± 0.8 kcal/mol

reactant: C=C(C)CC(Cl)c1cccs1
product: C=C1C[C@H](Cl)[C@@H]2SC=C[C@H]2C1
barrier: 64.8 ± 0.8 kcal/mol
reaction energy: +6.8 ± 0.8 kcal/mol

reactant: C=C(C)CC(Cl)c1cccs1
product: C[C@H]1CC(Cl)=C2SC=C[C@@H]2C1
barrier: 70.6 ± 0.8 kcal/mol
reaction energy: -2.9 ± 0.8 kcal/mol

reactant: C=C(C)CC(Cl)c1cccs1
product: C[C@H]1Cc2ccsc2[C@H](Cl)C1
barrier: 104.8 ± 0.8 kcal/mol
reaction energy: -22.9 ± 0.8 kcal/mol

reactant: C/C=C(\SC)C(C)C
product: CC(C)[C@]1(C)S[C@@H]1C
barrier: 67.6 ± 2.1 kcal/mol
reaction energy: -6.9 ± 0.6 kcal/mol

reactant: C/C=C(\SC)C(C)C
product: C.C=CC(=S)C(C)C
barrier: 68.7 ± 0.6 kcal/mol
reaction energy: +14.5 ± 0.6 kcal/mol

reactant: C/C=C(\SC)C(C)C
product: CC=C=C(C)C.CS
barrier: 80.2 ± 0.6 kcal/mol
reaction energy: +33.4 ± 0.6 kcal/mol